Lowest calculated barriers found (electronic energies, gas phase; relative to separate molecules; closed-shell steps only; ±0.04 eV)

reaction, reaction energy, barrier (eV)
C#CCOCC.NCCC(N)=O>>C=C(COCC)O/C(N)=C\CN,-0.15,2.16
N/C(O)=[C-]\N=C1\[S+]2OC12N>>N/C([O-])=C\N=C1\[S+]2OC12N,-1.84,0.78
C=CC=C.CS(=O)(=O)CS(=O)(=O)Cl>>C=CC(C)OS(C)(=O)=CS(=O)(=O)Cl,0.72,1.93
BC(C#C/N=N\C)N=C=C>>C=C=N[C@H]1[BH2-][C@H]1C#[N+]N=C,-0.88,1.86
BC(C#C/N=N\C)N=C=C>>[BH2-]=C(C=C=[N+]=NC)N=C=C,-0.67,1.98
BC(C#C/N=N\C)N=C=C>>C=C=NC1[BH2-]C1=C=N[NH+]=C,0.22,2.50
C1=CCC=C1.O=S(=O)(Cl)Cc1ccc(F)cc1>>O=S(Cl)(=Cc1ccc(F)cc1)OC1CC=CC1,1.30,2.68
Cc1ccc(C2=CCCS2(=O)=O)cc1>>Cc1ccc(C2=S(=O)(O)CC=C2)cc1,1.91,2.71
Cc1ccc(C2=CCCS2(=O)=O)cc1>>C=CCC(c1ccc(C)cc1)=S(=O)=O,1.57,4.20